Calculated reactions, lowest barriers found (electronic energies, gas phase; relative to separate molecules; machine-learned potential, ±0.8 kcal/mol)

C=C(C)C(F)Br.C=C1CPC1C
→ CC1=C(CC(C)(C)C(F)Br)CP1: barrier 35.2 kcal/mol   ΔE -28.1 kcal/mol  (addition)
→ C[C@@H]1PC=C1CC[C@@H](C)[C@H](F)Br: barrier 36.0 kcal/mol   ΔE -23.5 kcal/mol  (addition)